Computed reactions, easiest found (gas phase, electronic energies; relative to separate molecules; ±0.04 eV)

ClC#CC12[CH-][S+]1O2.O=C=C1N2CN12
- O=C1[C@H]2SO[C@@]2(C#CCl)C12N1CN12: Ea = 0.40 eV, reaction energy -1.92 eV